Loss of methylamine, calculated reaction energy (gas phase, electronic energies; products apart; closed-shell steps only; ±0.02 eV)

(reaction energy; eV)
- CNC(O)N(C)[SiH3] → CN.CN([SiH3])C=O: -0.02
- CCC(=O)C(O)(S)NC → CCC(=O)C(=O)S.CN: 0.41
- CCC(=N)C(O)NC → CCC(=N)C=O.CN: 0.73
- CNC1CN(SC)CO1 → CN.CSN1C=COC1: 0.94
- COC(=O)C(=N)CN → CN.COC(=O)C#N: 0.81